Easiest reactions found, calculated (gas phase, no zero-point energy; reactants and products apart; closed-shell steps only; from a machine-learned potential)

Reactions of C/C(Cl)=C(/N)Br

| product | barrier (kcal/mol) | reaction energy (kcal/mol) | kind |
|---|---|---|---|
| Br.CC(Cl)=C=N | 43.8 ± 0.5 | +29.5 ± 0.5 | loss of hydrogen bromide |
| C=C=C(N)Br.Cl | 69.3 ± 0.4 | +36.4 ± 0.4 | loss of hydrogen chloride |
| CC(Br)=C=N.Cl | 72.8 ± 0.4 | +26.9 ± 0.4 | loss of hydrogen chloride |
| C=C(Cl)C(=N)Br.[H][H] | 89.4 ± 0.4 | +33.9 ± 0.4 | loss of hydrogen |

Reactions of CN1O[C@@]2(C)[C@@H](Cl)N[C@@H]12

| product | barrier (kcal/mol) | reaction energy (kcal/mol) | kind |
|---|---|---|---|
| CN1O[C@@]2(C)C=N[C@@H]12.Cl | 30.4 ± 0.7 | +19.4 ± 0.6 | loss of hydrogen chloride |
| C/N=C/NC(Cl)C(C)=O | 34.0 ± 2.1 | -68.8 ± 0.6 |  |
| C/N=C\NC(Cl)C(C)=O | 37.0 ± 2.1 | -62.2 ± 0.6 |  |
| CNO[C@]1(C)C=N[C@@H]1Cl | 52.4 ± 0.7 | -2.0 ± 0.6 |  |
| CC1=CN(C)O1.N=CCl | 61.6 ± 2.1 | +13.5 ± 0.6 | retro-[2+2] cycloaddition |

Reactions of C=C/C(C)=C/N.Cl[C@@H]1[C@H]2CCN12

| product | barrier (kcal/mol) | reaction energy (kcal/mol) | kind |
|---|---|---|---|
| C/C=C(\C)[C@H](N)[C@@]1(Cl)[C@H]2CCN21 | 64.5 ± 0.9 | -17.1 ± 0.8 | addition |

Reactions of C[C@@]12C[C@]1(Cl)C(=O)CO2

| product | barrier (kcal/mol) | reaction energy (kcal/mol) | kind |
|---|---|---|---|
| C=C1C(=O)COC1(C)Cl | 33.6 ± 0.8 | -13.8 ± 0.6 |  |
| CC(=O)CC1(Cl)CC1=O | 45.2 ± 0.6 | +12.0 ± 0.6 |  |
| C=C1CC(Cl)=C(O)CO1 | 63.0 ± 0.6 | -3.3 ± 0.6 |  |
| C=C1CC(Cl)C(=O)CO1 | 63.9 ± 0.6 | -7.2 ± 0.6 |  |
| CC1=CC1(Cl)C(=O)CO | 76.0 ± 0.6 | +22.6 ± 0.7 |  |
| C=C1CC1(Cl)C(=O)CO | 77.2 ± 0.6 | +19.4 ± 0.6 |  |
| C[C@@]12C[C@]1(Cl)C(O)=CO2 | 82.5 ± 0.6 | +10.0 ± 0.6 | [1,3] hydrogen shift |